Computed reactions, easiest found (gas phase, no zero-point energy; reactants and products apart; closed-shell steps only)

Start: CCS/C(C)=C\O
- C=C.CC(=S)CO: Ea = 50.2 ± 0.5 kcal/mol, ΔE 27.8 ± 0.5 kcal/mol  (loss of ethylene)
- CCSC(C)C=O: Ea = 64.1 ± 0.5 kcal/mol, ΔE -3.1 ± 0.5 kcal/mol
- CC.CC(=S)C=O: Ea = 65.7 ± 0.5 kcal/mol, ΔE 15.8 ± 0.5 kcal/mol  (loss of ethane)

* * *

Start: C=C=C(CC)C(C)(O)Cl
- C=C=C(CC)C(C)=O.Cl: Ea = 26.1 ± 0.6 kcal/mol, ΔE 3.8 ± 0.6 kcal/mol  (loss of hydrogen chloride)
- CC#CCC.CC(=O)Cl: Ea = 39.7 ± 0.6 kcal/mol, ΔE 5.2 ± 0.6 kcal/mol
- C=CC(Cl)(CC)C(C)=O: Ea = 51.1 ± 0.7 kcal/mol, ΔE -19.7 ± 0.6 kcal/mol
- C=C.CC#CC(C)(O)Cl: Ea = 61.5 ± 0.6 kcal/mol, ΔE 28.3 ± 0.6 kcal/mol  (loss of ethylene)
- C=C(O)Cl.CC#CCC: Ea = 66.2 ± 0.6 kcal/mol, ΔE 25.8 ± 0.6 kcal/mol

* * *

Start: CC(C)=C=S.O=C(Cl)P1CO1
- C=C(C)C(=S)C(O)(Cl)P1CO1: Ea = 35.2 ± 0.8 kcal/mol, ΔE -11.1 ± 0.8 kcal/mol  (addition)
- CC(C)(C(=S)C(=O)Cl)P1CO1: Ea = 37.3 ± 0.8 kcal/mol, ΔE -25.5 ± 0.8 kcal/mol

* * *

Start: C=NC1=CC(C)CC1
- C[C@H]1CCC2=NC[C@H]21: Ea = 42.7 ± 0.6 kcal/mol, ΔE 15.6 ± 0.6 kcal/mol  (ring closure (ring of 4))
- C.C=NC1=CCC=C1: Ea = 77.4 ± 0.6 kcal/mol, ΔE 17.4 ± 0.6 kcal/mol  (loss of methane)
- C/N=C1/CC[C@H]2C[C@@H]12: Ea = 78.4 ± 0.6 kcal/mol, ΔE 4.3 ± 0.6 kcal/mol
- C/N=C1/C=C(C)CC1: Ea = 81.5 ± 0.6 kcal/mol, ΔE -9.2 ± 0.6 kcal/mol  ([1,5] hydrogen shift)
- C=N[C@H]1[C@H]2C[C@@H](C)[C@H]21: Ea = 83.9 ± 2.1 kcal/mol, ΔE 36.4 ± 0.6 kcal/mol
- C=CC(C)C=C=NC: Ea = 97.0 ± 0.6 kcal/mol, ΔE 25.5 ± 0.6 kcal/mol

* * *

Start: C#CC(=N)CCCC
- C#CC(=C)N.C=CC: Ea = 62.1 ± 0.6 kcal/mol, ΔE 26.5 ± 0.6 kcal/mol  (loss of propene)
- NC1=C=CCCCC1: Ea = 89.5 ± 0.6 kcal/mol, ΔE -2.9 ± 0.6 kcal/mol
- C#CC=N.C=CCC: Ea = 90.3 ± 2.1 kcal/mol, ΔE 29.3 ± 0.6 kcal/mol
- CCCC1CC1=C=N: Ea = 100.3 ± 0.6 kcal/mol, ΔE 11.0 ± 0.6 kcal/mol
- C#CC#N.CCCC: Ea = 104.8 ± 0.6 kcal/mol, ΔE 9.8 ± 0.6 kcal/mol

* * *

Start: OC1=NN2CC2C1
- O=C1CC2CN2N1: Ea = 44.0 ± 0.5 kcal/mol, ΔE -9.1 ± 0.5 kcal/mol  ([1,3] hydrogen shift)
- OC1=CCCN=N1: Ea = 52.3 ± 0.5 kcal/mol, ΔE -2.7 ± 0.5 kcal/mol
- OC1CC=CN=N1: Ea = 54.7 ± 0.6 kcal/mol, ΔE 0.2 ± 0.5 kcal/mol
- C=C/N=N\C(=C)O: Ea = 59.2 ± 2.1 kcal/mol, ΔE 22.4 ± 0.5 kcal/mol
- OC1C=CCN=N1: Ea = 62.0 ± 0.5 kcal/mol, ΔE 4.5 ± 0.5 kcal/mol
- CC1CN1N=C=O: Ea = 86.6 ± 0.5 kcal/mol, ΔE 8.1 ± 0.5 kcal/mol

* * *

Start: FC1=C=NCSS1
- C=S.N#CC(F)=S: Ea = 10.6 ± 0.5 kcal/mol, ΔE -4.6 ± 0.5 kcal/mol  (retro-[4+2] cycloaddition)

* * *

Start: C=C(P)C(F)=C=CC
- C/C=C1/CC(P)=C1F: Ea = 34.6 ± 0.6 kcal/mol, ΔE -8.4 ± 0.6 kcal/mol  (ring closure (ring of 4))
- CC#C/C(F)=C(\C)P: Ea = 44.7 ± 0.6 kcal/mol, ΔE -4.8 ± 0.6 kcal/mol  ([1,5] hydrogen shift)
- C=CC1=C(F)C1(C)P: Ea = 57.8 ± 0.6 kcal/mol, ΔE 22.2 ± 0.6 kcal/mol
- CC=C=C(F)C(C)=P: Ea = 64.6 ± 0.6 kcal/mol, ΔE -3.4 ± 0.6 kcal/mol  ([1,3] hydrogen shift)
- C=C=P.CCC#CF: Ea = 69.7 ± 0.6 kcal/mol, ΔE 50.5 ± 0.6 kcal/mol